Lowest calculated barriers found (gas phase, no zero-point energy; reactants and products apart; closed-shell steps only)

From COC(=O)/C(C)=C(\N)OC
→ COC(=N)/C(C)=C(\O)OC: Ea = 10.8 ± 0.7 kcal/mol; ΔE = +10.2 ± 0.7 kcal/mol  ([1,5] hydrogen shift)
→ CO.COC(=N)C(C)=C=O: Ea = 34.9 ± 0.7 kcal/mol; ΔE = +33.8 ± 0.7 kcal/mol  (loss of methanol)
→ CO.COC(=O)C(C)=C=N: Ea = 60.0 ± 0.7 kcal/mol; ΔE = +30.9 ± 0.7 kcal/mol  (loss of methanol)
→ COC(=O)C(C)(C)C(N)=O: Ea = 65.8 ± 0.7 kcal/mol; ΔE = -27.3 ± 0.7 kcal/mol  ([1,3] shift of a group)
→ C=O.COC(N)C(C)=C=O: Ea = 81.5 ± 0.7 kcal/mol; ΔE = +47.7 ± 0.7 kcal/mol  (loss of formaldehyde)
→ C=O.COC(=O)/C(C)=C\N: Ea = 100.6 ± 0.7 kcal/mol; ΔE = +14.8 ± 0.7 kcal/mol  (loss of formaldehyde)
→ CO/C(C)=C(\N)OC.[C-]#[O+]: Ea = 105.7 ± 2.1 kcal/mol; ΔE = +35.5 ± 0.7 kcal/mol  (loss of carbon monoxide)

---

From CCN1SC1=O.SC1CC=CO1
→ CCN1C(=S)O[C@@H]2C[C@@H](S)O[C@@H]21: Ea = 28.8 ± 2.2 kcal/mol; ΔE = -61.1 ± 0.8 kcal/mol

---

From C=C(O)/N=C(/N)CC
→ CCC1(N)CC(O)=N1: Ea = 30.8 ± 0.6 kcal/mol; ΔE = +5.0 ± 0.6 kcal/mol  (ring closure (ring of 4))
→ C/C=C(N)\N=C(/C)O: Ea = 35.5 ± 0.6 kcal/mol; ΔE = -3.4 ± 0.6 kcal/mol  ([1,5] hydrogen shift)
→ CC/C(N)=N\C(C)=O: Ea = 51.4 ± 0.6 kcal/mol; ΔE = -18.6 ± 0.6 kcal/mol  ([1,3] hydrogen shift)

---

From NCPO.O=CC1=C(Cl)C1
→ [O-]/C=C1\CC1(Cl)[NH2+]CPO: Ea = 11.6 ± 0.7 kcal/mol; ΔE = +5.2 ± 0.7 kcal/mol  (addition)
→ OPCNC(O)C1=C(Cl)C1: Ea = 26.3 ± 0.7 kcal/mol; ΔE = -14.6 ± 0.7 kcal/mol  (addition)

---

From C=C(CC(C)O)C1=CNC1=C
→ C=C=C(C=N)C(=C)CC(C)O: Ea = 31.9 ± 0.8 kcal/mol; ΔE = -2.0 ± 0.8 kcal/mol  (ring opening)
→ C=C(CC(C)O)C1=C(C)N=C1: Ea = 72.3 ± 0.8 kcal/mol; ΔE = +19.9 ± 0.8 kcal/mol  ([1,5] hydrogen shift)
→ C=C1NC=C1[C@@H]1CO[C@@H](C)C1: Ea = 76.8 ± 0.8 kcal/mol; ΔE = -3.9 ± 0.8 kcal/mol

---

From N[C@@H]1PCC[C@@H]1C=O
→ N=CPCC/C=C\O: Ea = 38.6 ± 0.6 kcal/mol; ΔE = +23.2 ± 0.6 kcal/mol
→ N/C=P/CC/C=C\O: Ea = 45.0 ± 0.6 kcal/mol; ΔE = +19.9 ± 0.6 kcal/mol
→ N=CC(C=O)CCP: Ea = 59.0 ± 0.6 kcal/mol; ΔE = +16.3 ± 0.6 kcal/mol
→ C=CPC(N)/C=C\O: Ea = 64.3 ± 0.6 kcal/mol; ΔE = +22.6 ± 0.6 kcal/mol
→ NC1PCC/C1=C/O: Ea = 72.6 ± 0.6 kcal/mol; ΔE = +2.0 ± 0.6 kcal/mol  ([1,3] hydrogen shift)
→ N[C@H]1[C@@H]2CCP1[C@H]2O: Ea = 74.1 ± 0.6 kcal/mol; ΔE = +4.8 ± 0.6 kcal/mol

---

From C=C(P)CN(C)C(F)C=S
→ CN1C[C@@H](P)CC(=S)[C@@H]1F: Ea = 33.2 ± 0.7 kcal/mol; ΔE = -26.4 ± 0.7 kcal/mol
→ C=C(P)C[NH+](C)C(F)[C-]=S: Ea = 62.6 ± 0.8 kcal/mol; ΔE = +57.5 ± 2.1 kcal/mol  ([1,3] hydrogen shift)

---

From C=C1CC(F)C1.CB(C)B(C)O
→ CB(C)C[C@]1(B(C)O)C[C@@H](F)C1: Ea = 0.6 ± 0.8 kcal/mol; ΔE = -43.2 ± 0.8 kcal/mol

---

From C/C(=C\CO)ON
→ C=CC(=C)ON.O: Ea = 61.2 ± 0.5 kcal/mol; ΔE = +9.8 ± 0.5 kcal/mol  (loss of water)

---

From CS/N=C(\C)C(C)=N
→ C=S.CC(=N)C(C)=N: Ea = 58.1 ± 0.6 kcal/mol; ΔE = +22.8 ± 0.6 kcal/mol
→ C.C=C(N=S)C(C)=N: Ea = 79.3 ± 0.6 kcal/mol; ΔE = +44.4 ± 2.1 kcal/mol  (loss of methane)
→ C.CS/N=C(\C)C#N: Ea = 109.5 ± 0.6 kcal/mol; ΔE = +11.1 ± 0.6 kcal/mol  (loss of methane)

---

From O=C=C1CCCP1
→ O=CC1=PCCC1: Ea = 52.7 ± 0.6 kcal/mol; ΔE = -3.4 ± 0.5 kcal/mol  ([1,3] hydrogen shift)
→ O=C1C2CCCP12: Ea = 53.0 ± 0.5 kcal/mol; ΔE = +11.1 ± 0.5 kcal/mol
→ C1#COPCCC1: Ea = 68.0 ± 0.5 kcal/mol; ΔE = +47.7 ± 0.5 kcal/mol  ([1,3] shift of a group)
→ OC1=C2CCCP12: Ea = 83.1 ± 0.5 kcal/mol; ΔE = +36.5 ± 0.5 kcal/mol

---

From C=C(/C=C\O)CO
→ C/C(=C\C=O)CO: Ea = 28.7 ± 0.3 kcal/mol; ΔE = -3.4 ± 0.3 kcal/mol  ([1,5] hydrogen shift)